Easiest reactions found, calculated (gas phase, no zero-point energy; products apart; closed-shell steps only; from a machine-learned potential)

**C#CC1(NC)CO1**
1. C#C/C(CO)=N\C; activation energy 26 ± 1 kcal/mol, energy change -20 ± 1 kcal/mol
2. C[NH+]1C=[C-]C12CO2; activation energy 58 ± 1 kcal/mol, energy change 53 ± 1 kcal/mol  (ring closure (ring of 4))

**Nc1c([O-])noc1C(=[NH2+])F**
1. N=C1C(O)=NO/C1=C(\N)F; activation energy 9 ± 1 kcal/mol, energy change -9 ± 1 kcal/mol  ([1,4] hydrogen shift)

**C[C@@H]1CC=C[C@H]1N**
1. CC1C=CC=C1.N; activation energy 58 ± 1 kcal/mol, energy change 12 ± 1 kcal/mol  (loss of ammonia)
2. CC1=CC=CC1.N; activation energy 72 ± 1 kcal/mol, energy change 9 ± 1 kcal/mol  (loss of ammonia)
3. C[C@@H]1CC[C@H]2N[C@@H]12; activation energy 78 ± 1 kcal/mol, energy change 9 ± 1 kcal/mol
4. C=CCC(N)C=C; activation energy 93 ± 1 kcal/mol, energy change 19 ± 1 kcal/mol
5. CCC/C=C\C=N; activation energy 98 ± 1 kcal/mol, energy change 11 ± 1 kcal/mol
6. C=CCC(C)C=N; activation energy 99 ± 1 kcal/mol, energy change 13 ± 1 kcal/mol

**C=C1C=NC(=C)C(Br)(CC)C1**
1. Br.C=C1C=NC(=C)/C(=C/C)C1; activation energy 45 ± 1 kcal/mol, energy change 19 ± 1 kcal/mol  (loss of hydrogen bromide)
2. C=C1C[C@@](Br)(CC)C2=N[C@H]1C2; activation energy 70 ± 1 kcal/mol, energy change 54 ± 1 kcal/mol  (ring closure (ring of 4))
3. C=C(C)/C=N\C(=C)/C(Br)=C/C; activation energy 87 ± 2 kcal/mol, energy change 23 ± 1 kcal/mol

**CC(C)=C(C)OCl**
1. C=C(C)C(C)=O.Cl; activation energy 13 ± 2 kcal/mol, energy change -38 ± 1 kcal/mol  (loss of hydrogen chloride)
2. CC(=O)C(C)(C)Cl; activation energy 17 ± 2 kcal/mol, energy change -55 ± 1 kcal/mol  ([1,3] shift of a group)

**C=C(C)CN(C)CN**
1. C=C(C)CNC.C=N; activation energy 54 ± 1 kcal/mol, energy change 21 ± 1 kcal/mol
2. CN1CNC(C)(C)C1; activation energy 56 ± 1 kcal/mol, energy change -13 ± 1 kcal/mol
3. C/N=C\N.C=C(C)C; activation energy 60 ± 1 kcal/mol, energy change 3 ± 1 kcal/mol

**C=C(CO)C(=O)/N=C(/C)N**
1. C=C=C(O)/N=C(/C)N.C=O; activation energy 62 ± 1 kcal/mol, energy change 59 ± 1 kcal/mol  (loss of formaldehyde)
2. C=C=CO.CC(N)N=C=O; activation energy 78 ± 1 kcal/mol, energy change 47 ± 1 kcal/mol
3. C=C1COC(C)(N)N=C1O; activation energy 80 ± 1 kcal/mol, energy change 6 ± 1 kcal/mol
4. C=CC(=O)/N=C(/C)N.C=O; activation energy 86 ± 1 kcal/mol, energy change 23 ± 1 kcal/mol  (loss of formaldehyde)
5. C=C(CO)C(=O)NC(C)=N; activation energy 93 ± 1 kcal/mol, energy change 4 ± 1 kcal/mol
6. C.C=C(CO)C(=O)N=C=N; activation energy 100 ± 1 kcal/mol, energy change 32 ± 1 kcal/mol  (loss of methane)

**CC1CCCNP1**
1. C=CCC(C)PN; activation energy 79 ± 1 kcal/mol, energy change 15 ± 1 kcal/mol
2. CCCC(C)P=N; activation energy 82 ± 2 kcal/mol, energy change 15 ± 1 kcal/mol
3. C/C=P\NCCC; activation energy 104 ± 1 kcal/mol, energy change 16 ± 1 kcal/mol
4. C=NPC(C)CC; activation energy 108 ± 1 kcal/mol, energy change 21 ± 1 kcal/mol

**CC(=O)[C@@]1([C@@H](C)Br)CCN1Br**
1. Br.CC(=O)[C@@]1([C@@H](C)Br)CC=N1; activation energy 52 ± 2 kcal/mol, energy change -2 ± 1 kcal/mol  (loss of hydrogen bromide)
2. CC(=O)[C@@]1([C@@H](C)Br)C[C@H](Br)N1; activation energy 55 ± 1 kcal/mol, energy change -23 ± 1 kcal/mol

**CCOC(C)C(=S)C#N**
1. C/C=C(\S)C#N.CC=O; activation energy 40 ± 1 kcal/mol, energy change 3 ± 1 kcal/mol  (loss of acetaldehyde)
2. C=CO[C@@H](C)[C@H](S)C#N; activation energy 46 ± 1 kcal/mol, energy change 1 ± 1 kcal/mol
3. CCO/C(C)=C(\S)C#N; activation energy 69 ± 2 kcal/mol, energy change -6 ± 1 kcal/mol  ([1,3] hydrogen shift)
4. C=COCC.N#CC=S; activation energy 73 ± 2 kcal/mol, energy change 27 ± 1 kcal/mol
5. C=COCC.N=C=C=S; activation energy 73 ± 2 kcal/mol, energy change 61 ± 2 kcal/mol

**CSN1CC=NOC1O**
1. CSN(C=O)C/C=N\O; activation energy 35 ± 1 kcal/mol, energy change -8 ± 1 kcal/mol
2. CSN(C=O)CCN=O; activation energy 39 ± 1 kcal/mol, energy change 6 ± 1 kcal/mol
3. CSNC/C=N\OC=O; activation energy 44 ± 1 kcal/mol, energy change 0 ± 1 kcal/mol
4. CSN(C=O)C/C=[NH+]\[O-]; activation energy 57 ± 1 kcal/mol, energy change 1 ± 1 kcal/mol

**CSSC(=N)O**
1. C[SH]=S.N=C=O; activation energy 34 ± 1 kcal/mol, energy change 26 ± 1 kcal/mol  (loss of isocyanic acid)
2. CSSC(N)=O; activation energy 35 ± 1 kcal/mol, energy change -14 ± 1 kcal/mol  ([1,3] hydrogen shift)
3. CSS.N=C=O; activation energy 51 ± 1 kcal/mol, energy change 5 ± 1 kcal/mol  (loss of isocyanic acid)
4. C=S.NC(O)=S; activation energy 51 ± 1 kcal/mol, energy change 20 ± 1 kcal/mol
5. CSSC#N.O; activation energy 69 ± 1 kcal/mol, energy change 15 ± 1 kcal/mol  (loss of water)
6. CSS.N#CO; activation energy 71 ± 1 kcal/mol, energy change 30 ± 1 kcal/mol
7. C=S.N=C(O)S; activation energy 76 ± 1 kcal/mol, energy change 34 ± 1 kcal/mol